Lowest calculated barriers found (electronic energies, gas phase; products apart; closed-shell steps only; ±3 kJ/mol)

CCC(C)/C(O)=C(\C)N

| product | barrier (kJ/mol) | reaction energy (kJ/mol) | kind |
|---|---|---|---|
| C/C=C(/O)C(C)N.C=C | 282 | 120 | loss of ethylene |
| CCC(C)=C=C(C)N.O | 345 | 111 | loss of water |
| CC(N)=C=O.CCCC | 408 | 113 |  |

C/C=C(\C)C(N)O/C(F)=C\O

| product | barrier (kJ/mol) | reaction energy (kJ/mol) | kind |
|---|---|---|---|
| C/C(=C\N)[C@H](C)[C@@H](O)C(=O)F | 42 | -136 | [3,3] sigmatropic shift |
| C/C(=C/N)[C@H](C)[C@@H](O)C(=O)F | 63 | -140 | [3,3] sigmatropic shift |